Reactions found by calculation (gas phase, no zero-point energy; reactants and products apart; closed-shell steps only; machine-learned potential)

CN(C)C[C:1](O)=[O:2].CP(C)[CH3:3] → CN(C)C[C:1](O)([OH:2])[CH2:3]P(C)C (addition): broken C3–H4; formed C1–C3, O2–H4; Ea = 80.1 ± 0.8 kcal/mol, reaction energy 0.4 ± 0.8 kcal/mol

O[C:1](Cc1ccc(Cl)cc1)=[O:2].[FH:3] → O[C:1](Cc1ccc(Cl)cc1)([OH:2])[F:3] (addition): broken F3–H4; formed C1–F3, O2–H4; Ea = 32.5 ± 0.8 kcal/mol, reaction energy -1.4 ± 0.8 kcal/mol

O=C(O)Cc1ccc(Cl)[cH:2][cH:1]1.[FH:3] → O=C(O)CC1=CC=C(Cl)[CH2:2][CH:1]1[F:3] (addition): broken F3–H4; formed C1–F3, C2–H4; Ea = 60.3 ± 0.8 kcal/mol, reaction energy 17.3 ± 0.8 kcal/mol

O=C(O)C[c:1]1ccc(Cl)c[cH:2]1.[FH:3] → O=C(O)C[C@H:1]1C=CC(Cl)=C[C@@H:2]1[F:3] (addition): broken F3–H4; formed C1–H4, C2–F3; Ea = 62.0 ± 0.8 kcal/mol, reaction energy 21.7 ± 0.8 kcal/mol

O=C(O)Cc1ccc(Cl)[cH:2][cH:1]1.[FH:3] → O=C(O)CC1=CC=C(Cl)[CH:2]([F:3])[CH2:1]1 (addition): broken F3–H4; formed C1–H4, C2–F3; Ea = 64.1 ± 0.8 kcal/mol, reaction energy 19.9 ± 0.8 kcal/mol

O=C(O)Cc1cc[c:1](Cl)[cH:2]c1.[FH:3] → O=C(O)CC1=C[CH2:2][C:1](Cl)([F:3])C=C1 (addition): broken F3–H4; formed C1–F3, C2–H4; Ea = 64.5 ± 0.9 kcal/mol, reaction energy 17.6 ± 0.9 kcal/mol

CO[C:1]1(F)N=NC=C[S:2]1 → CO/[C:1](F)=N\N=C/C=[S:2] (ring opening): broken C1–S2; Ea = 21.0 ± 0.7 kcal/mol, reaction energy 5.7 ± 0.7 kcal/mol

CO[C:1]1([F:2])N=NC=[CH:3]S1 → CO[C:1]1=NN=C[CH:3]([F:2])S1 ([1,5] shift of a group): broken C1–F2; formed F2–C3; Ea = 46.4 ± 0.6 kcal/mol, reaction energy -7.2 ± 0.6 kcal/mol

F[C:3]1([O:2][CH3:1])N=[N:4]C=CS1 → F[C:3]1=N[NH:4]C=CS1.[CH2:1]=[O:2] (loss of formaldehyde): broken C1–H5, O2–C3; formed N4–H5; Ea = 54.6 ± 0.7 kcal/mol, reaction energy 13.6 ± 0.6 kcal/mol

C[O:1][C:2]1(F)N=NC=[CH:3]S1 → C[O:1][CH:3]1C=NN=[C:2](F)S1 ([1,5] shift of a group): broken O1–C2; formed O1–C3; Ea = 56.8 ± 0.6 kcal/mol, reaction energy -0.7 ± 0.6 kcal/mol

C[N+](=[CH2:3])[O-:4].O=C(O)C[CH:1]=[CH2:2] → CN1[CH2:3][CH:1](CC(=O)O)[CH2:2][O:4]1 ([3+2] cycloaddition): formed C1–C3, C2–O4; Ea = 12.6 ± 0.7 kcal/mol, reaction energy -32.1 ± 0.7 kcal/mol

C=CC[C:1](O)=[O:2].C[N+](=[CH2:3])[O-:4] → C=CC[C:1]1(O)[O:2][CH2:3]N(C)[O:4]1 ([3+2] cycloaddition): formed C1–O4, O2–C3; Ea = 18.2 ± 0.7 kcal/mol, reaction energy -7.7 ± 0.7 kcal/mol

C=CC[C:1](O)=[O:2].C=[N+:3]([CH3:4])[O-:5] → C=CC[C:1](O)([O:2][CH3:4])[O:5][N:3]=C (two become one): broken N3–C4; formed C1–O5, O2–C4; Ea = 70.5 ± 0.7 kcal/mol, reaction energy -0.1 ± 0.7 kcal/mol

O[C:1](CF)=[O:2].[PH3:3] → O[C:1](CF)([OH:2])[PH2:3] (addition): broken P3–H4; formed C1–P3, O2–H4; Ea = 53.3 ± 0.4 kcal/mol, reaction energy 2.3 ± 0.4 kcal/mol

O[C:1](CF)=[O:2].[PH3:3] → O[CH:1](CF)[O:2][PH2:3] (addition): broken P3–H4; formed C1–H4, O2–P3; Ea = 66.5 ± 0.4 kcal/mol, reaction energy -5.0 ± 0.4 kcal/mol

O=[C:1](CF)[OH:2].[PH3:3] → O=[C:1](CF)[PH2:3].[OH2:2] (exchange): broken C1–O2, P3–H4; formed C1–P3, O2–H4; Ea = 67.4 ± 0.4 kcal/mol, reaction energy 8.7 ± 0.4 kcal/mol

O=C(CF)[OH:1].[PH3:2] → O=C(CF)[O:1][PH2:2].[H:3][H:4] (exchange): broken O1–H3, P2–H4; formed O1–P2, H3–H4; Ea = 73.4 ± 0.4 kcal/mol, reaction energy 9.6 ± 0.4 kcal/mol

O=[C:1](CF)[OH:2].[PH3:3] → O=[CH:1]CF.[OH:2][PH2:3] (exchange): broken C1–O2, P3–H4; formed C1–H4, O2–P3; Ea = 73.8 ± 0.4 kcal/mol, reaction energy 10.4 ± 0.4 kcal/mol

C1CC(CC(=[O:1])[OH:2])C1.[CH:3]#[N:4] → C1CC(CC([O:1][CH:3]=[NH:4])=[O:2])C1 (addition): broken O2–H5; formed O1–C3, H5–N4; Ea = 23.1 ± 0.7 kcal/mol, reaction energy -2.0 ± 0.7 kcal/mol

O=C(O)[CH2:1]C1CCC1.[CH:2]#[N:3] → O=C(O)[CH:1](C1CCC1)[CH:2]=[NH:3] (addition): broken C1–H4; formed C1–C2, H4–N3; Ea = 89.2 ± 0.8 kcal/mol, reaction energy -6.9 ± 0.7 kcal/mol

C#[N:2].O=C(O)CC1C[CH2:1]C1 → [CH][NH:2][C@@H:1]1C[C@H](CC(=O)O)C1 (addition): broken C1–H3; formed C1–N2, H3–N2; Ea = 90.8 ± 0.7 kcal/mol, reaction energy 32.0 ± 0.7 kcal/mol